Computed reactions and their energies (gas phase, electronic energies; relative to separate molecules; ±0.02 eV)

# N#CO.c1c[nH]cn1
- OC1=N[C@@H]2C=N[C@H]1N2: reaction energy +0.27 eV  ([4+2] cycloaddition)
# C#N.c1c[nH]cn1
- C1=N[C@@H]2C=N[C@H]1N2: reaction energy +1.00 eV  ([4+2] cycloaddition)
- C1=N[C@H]2N=C[C@@H]1N2: reaction energy +1.01 eV  ([4+2] cycloaddition)
- N=CC1C=NC=N1: reaction energy +0.39 eV  (addition)
- N#CC1C=NCN1: reaction energy +0.18 eV  (addition)
- N=Cn1ccnc1: reaction energy -0.43 eV  (addition)
# C=CC(=C)C.CN(C)C#N
- CC1=CCN=C(N(C)C)C1: reaction energy -1.40 eV  ([4+2] cycloaddition)
- C/C=C(/C)CCN(C)C#N: reaction energy -0.97 eV  (addition)
- C=C(C)C(=C)N[C]N(C)C: reaction energy +0.47 eV  (addition)
- C=CC(C)(C)CN(C)C#N: reaction energy -0.88 eV  (addition)